Lowest calculated barriers found (electronic energies, gas phase; reactants and products apart; closed-shell steps only; ±2 kJ/mol)

reaction, barrier, reaction energy (kJ/mol)
CN1SCSC1Cl -> C=[N+]([S-])C(Cl)SC | 244 | 93
CN1SCSC1Cl -> CN(C=S)SCCl | 260 | 4
CN1SCSC1Cl -> C=S.CN1SC1Cl | 263 | 197
CN1SCSC1Cl -> CNC(Cl)SC=S | 272 | -2
C/N=C/OC(F)(F)F.NN -> C/N=C/NN.OC(F)(F)F | 97 | -60